Lowest calculated barriers found (gas phase, electronic energies; reactants and products apart; closed-shell steps only; machine-learned potential)

reaction, reaction energy, barrier (kJ/mol)
COC(C)(C)C=N -> C=O.CC(C)=CN | 52 ± 2 | 209 ± 2
COC(C)(C)C=N -> CC1(C)CNCO1 | -55 ± 2 | 310 ± 9
COC(C)(C)C=N -> CC(C)=C=N.CO | 99 ± 2 | 319 ± 2
COC(C)(C)C=N -> CC1(C)OCC1N | 2 ± 2 | 391 ± 2
CC1(C)COC12CO2 -> CC1(C)COC1C=O | -55 ± 1 | 194 ± 1
CC1(C)COC12CO2 -> CC1(C)COCC1=O | -151 ± 1 | 229 ± 1
CC1(C)COC12CO2 -> C=C(C)C.O=C1CO1 | 22 ± 1 | 252 ± 2
CC1(C)COC12CO2 -> C=O.CC(C)=C1CO1 | 107 ± 1 | 279 ± 1
CC/C(C)=C1/CCCC1=O -> CC1(C2=C(O)CCC2)CC1 | 90 ± 2 | 260 ± 2
CC/C(C)=C1/CCCC1=O -> C[C@H]1C2=C(CCC2)O[C@H]1C | 39 ± 2 | 285 ± 2
CC/C(C)=C1/CCCC1=O -> CC/C(C)=C1/CCC=C1O | 49 ± 2 | 309 ± 2
CC/C(C)=C1/CCCC1=O -> C=C(C)C1=C(OC)CCC1 | 98 ± 2 | 324 ± 2
CC/C(C)=C1/CCCC1=O -> C[C@H]1CC[C@]12CCCC2=O | 25 ± 2 | 324 ± 9
CC/C(C)=C1/CCCC1=O -> C=CCC(=C=O)C(C)CC | 121 ± 2 | 386 ± 9
N#CC1(S)OC1=O -> N#CC(=S)C(=O)O | -116 ± 2 | 42 ± 2
N#CC1(S)OC1=O -> N#CC(=O)S.[C-]#[O+] | -92 ± 2 | 109 ± 2
CC(=C=S)[SiH2]N -> CC#C[SiH](N)S | -76 ± 2 | 235 ± 2
CC(=C=S)[SiH2]N -> CC1=C([SiH2]N)S1 | 94 ± 2 | 251 ± 9
CC(=C=S)[SiH2]N -> C=C(C=S)[SiH2]N | 14 ± 2 | 299 ± 2
CC(=C=S)[SiH2]N -> CC1=[C-][SH+]N[SiH2]1 | 251 ± 2 | 310 ± 2
CC(=C=S)[SiH2]N -> CSC#C[SiH2]N | 53 ± 2 | 328 ± 9
CC(=C=S)[SiH2]N -> N[SiH2]C1=C(S)C1 | 128 ± 2 | 334 ± 2
CON1CNS1 -> C=N.CON=S | 8 ± 2 | 157 ± 9
C=C(C)C(C)(C=S)OC -> C=C(C)/C(C)=C/S.C=O | 22 ± 3 | 171 ± 3
C=C(C)C(C)(C=S)OC -> CO/C(C)=C(\C)CC=S | -6 ± 3 | 180 ± 3
C=C(C)C(C)(C=S)OC -> C=O.CC(C)=C(C)C=S | 16 ± 3 | 195 ± 3
C=C(C)C(C)(C=S)OC -> C=C=C.CO/C(C)=C\S | 145 ± 3 | 258 ± 3
C=C(C)C(C)(C=S)OC -> C#CC.CO/C(C)=C\S | 140 ± 3 | 258 ± 3
C=C(C)C(C)(C=S)OC -> C=C(C)C(=C)C=S.CO | 56 ± 3 | 276 ± 3
C=C(C)C(N)=S.CC(=O)ONS -> C=C(C)C(=N)SC(C)(O)ONS | 42 ± 4 | 78 ± 4
C=C(C)C(N)=S.CC(=O)ONS -> CC1=C(N)SC(C)(ONS)OC1 | 46 ± 4 | 125 ± 4
C=C(C)C(N)=S.CC(=O)ONS -> C=C(OCC(C)C(N)=S)ONS | 66 ± 4 | 215 ± 4